Substituent effects on [R]CSSCC1CC1, calculated (electronic energies, gas phase; closed-shell steps only; lowest routes found; machine-learned potential)

R = ethyl: CCCSSCC1CC1 → CCC=S.SCC1CC1

barrier, kcal/mol
C=CCSSCC1CC1 → C=CC=S.SCC1CC1: 68.4 ± 2.1
SCSSCC1CC1 → S=CS.SCC1CC1: 68.7 ± 0.6
FCCSSCC1CC1 → FCC=S.SCC1CC1: 69.5 ± 0.6
NCCSSCC1CC1 → NCC=S.SCC1CC1: 71.9 ± 0.6
CCCSSCC1CC1 → CCC=S.SCC1CC1: 72.1 ± 0.6